Computed reactions and their energies (gas phase, no zero-point energy; relative to the pair in contact; ±0.6 kcal/mol)

reactant: C1[O:1][C@@H:2]1[C@@H]1C[O:3]1.O=[N+:4]=O
product: O=[N+:4]([O-])[O:1]C[C@@H:2]1[C@@H]2C[O+:3]21
bonds: broken O1–C2; formed O1–N4, C2–O3
reaction energy: 0 kcal/mol

reactant: C1O[C@@H]1[C@H:2]1O[CH2:1]1.O=[N+:3]=O
product: O=[N+:3]([O-])[CH2:1]/[O+]=[CH:2]/C1CO1
bonds: broken C1–C2; formed C1–N3
reaction energy: -37 kcal/mol

reactant: C1[C@@H]([C@@H]2[CH2:1][O:2]2)[O:3]1.O=[N+:4]=O
product: O=[N+:4]([O-])[O:2][C@@H]1[C@@H]2C[O+:3]2[CH2:1]1
bonds: broken C1–O2; formed C1–O3, O2–N4
reaction energy: -14 kcal/mol

reactant: Cl[c:2]1cc[c:1](C2CO2)cc1.O=[N+:4]=[O:3]
product: O=[N+:4]1[C@@:2]2(Cl)C=C[C@:1]([C@H]3CO3)(C=C2)[O:3]1
bonds: formed C1–O3, C2–N4
reaction energy: +11 kcal/mol